[1,3] hydrogen shift: 15 computed examples (electronic energies, gas phase; closed-shell steps only; ±0.6 kcal/mol)

(reaction energy, barrier; kcal/mol)
- C=C1CCOC(=C=CP)S1 → C=C1CCO/C(=C/C=P)S1: -22, 43
- N/C=N/[C@@H]1N[C@@]1(Cl)CBr → N=CN[C@@H]1N[C@@]1(Cl)CBr: +2, 48
- N=C(N=C=CO)ON → N=C(/N=C/C=O)ON: -24, 49
- BNCC(=C)C → [BH3-]/[NH+]=C\C(=C)C: +30, 56
- C=C1CC=C1PCl → C=C1CC/C1=P/Cl: -9, 58
- S=C1COCC(Br)=N1 → SC1=COCC(Br)=N1: +3, 61
- C=C1POCOP1 → CC1=POCOP1: -9, 64
- C=CNC#CCNC → C/C=N/C#CCNC: -5, 64
- CC(=O)N1CC(Cl)=C1C → C=C(O)N1CC(Cl)=C1C: +22, 67
- C/C=N/C(C)(CN)CO → C=CNC(C)(CN)CO: +7, 68
- OC1=C[C@@H](F)[C@H]1O → O=C1C[C@@H](F)[C@H]1O: -9, 70
- CCOC(CC)C(=N)Br → CCO/C(CC)=C(/N)Br: +9, 72
- C=CC=C=NC(C)CC → C=C/C=C/N=C(/C)CC: -10, 74
- NN=C1CC(=S)C1 → NNC1=CC(=S)C1: -2, 76
- CC(=N)C[C@@](C)(CO)[C@H](N)O → C=C(N)C[C@@](C)(CO)[C@H](N)O: +3, 91